Computed reactions and their energies (electronic energies, gas phase; closed-shell steps only; from a machine-learned potential, ±0.5 kcal/mol)

{"reactant": "C/C(Cl)=C1/CC1N", "reactions_kcal_mol": [{"product": "CC(N)(Cl)C1=CC1", "reaction_energy": 10.2, "type": "[1,3] shift of a group"}]}